Easiest reactions found, calculated (gas phase, no zero-point energy; reactants and products apart)

From CC(C)(F)C(C)(Cl)CO

| product | barrier (kcal/mol) | reaction energy (kcal/mol) | kind |
|---|---|---|---|
| C=C(CO)C(C)(C)F.Cl | 48 ± 1 | +21 ± 1 | loss of hydrogen chloride |
| C/C(=C/O)C(C)(C)F.Cl | 54 ± 1 | +14 ± 1 | loss of hydrogen chloride |
| C/C(=C\O)C(C)(C)F.Cl | 55 ± 1 | +15 ± 1 | loss of hydrogen chloride |
| CC(C=O)C(C)(C)F.Cl | 59 ± 1 | +8 ± 1 | loss of hydrogen chloride |
| C=C(C)C(C)(Cl)CO.F | 60 ± 1 | +16 ± 1 | loss of hydrogen fluoride |
| CC(F)(Cl)C(C)(C)CO | 62 ± 1 | +2 ± 1 |  |
| C=O.CC(Cl)C(C)(C)F | 95 ± 1 | +19 ± 1 | loss of formaldehyde |
| CC(C)(F)CC(C)(O)Cl | 108 ± 1 | -6 ± 1 |  |

---

From CS[C@@H](Cl)[C@@H]1CO1

| product | barrier (kcal/mol) | reaction energy (kcal/mol) | kind |
|---|---|---|---|
| CS[C@@H]1OC[C@H]1Cl | 48 ± 1 | -4 ± 1 |  |
| CS/C=C1/CO1.Cl | 49 ± 1 | +24 ± 1 | loss of hydrogen chloride |
| CSC(Cl)C(C)=O | 62 ± 2 | -27 ± 1 |  |
| CSC(Cl)CC=O | 63 ± 2 | -22 ± 1 |  |
| CS/C(Cl)=C/CO | 64 ± 1 | -12 ± 1 |  |

---

From N#CC#CCN.NCC=O

| product | barrier (kcal/mol) | reaction energy (kcal/mol) | kind |
|---|---|---|---|
| N#CC(=C=CN)C(O)CN | 29 ± 1 | -21 ± 1 | addition |
| N#CC#CCNC(O)CN | 33 ± 1 | -15 ± 1 | addition |
| NCC1=C=C=NC(CN)O1 | 42 ± 1 | +35 ± 1 | [4+2] cycloaddition |
| N=C=C=C(CN)C(=O)CN | 79 ± 1 | -6 ± 1 | addition |
| NCC=C=C=NNCC=O | 95 ± 1 | +25 ± 1 | addition |